Computed reactions, easiest found (electronic energies, gas phase; reactants and products apart; closed-shell steps only)

From CO.CSCO
→ CCSCO.O: activation energy 392 ± 9 kJ/mol, ΔE -63 ± 2 kJ/mol

From CN=[N+]=[N-].Nc1ccc(CO)cc1
→ CN1N=N[C@@H]2C=C(N)C=C[C@@]21CO: activation energy 143 ± 4 kJ/mol, ΔE 7 ± 4 kJ/mol

From CN=[N+]=[N-].OCBr
→ C/N=N/NBr.C=O: activation energy 180 ± 2 kJ/mol, ΔE 114 ± 2 kJ/mol

From C=COC.OCC(F)(F)F
→ COC(C)OCC(F)(F)F: activation energy 171 ± 3 kJ/mol, ΔE -80 ± 3 kJ/mol
→ COCCOCC(F)(F)F: activation energy 265 ± 3 kJ/mol, ΔE -41 ± 3 kJ/mol
→ COC(O)CCC(F)(F)F: activation energy 362 ± 3 kJ/mol, ΔE -140 ± 3 kJ/mol
→ COCCC(O)C(F)(F)F: activation energy 393 ± 3 kJ/mol, ΔE -102 ± 3 kJ/mol

From C=COC.CP(C)CO
→ COC(C)OCP(C)C: activation energy 183 ± 3 kJ/mol, ΔE -88 ± 3 kJ/mol
→ COCCOCP(C)C: activation energy 322 ± 3 kJ/mol, ΔE -37 ± 3 kJ/mol

From C=COC.CSCO
→ COC(C)OCSC: activation energy 181 ± 2 kJ/mol, ΔE -84 ± 2 kJ/mol

From C=COC.CO
→ COC(C)OC: activation energy 189 ± 1 kJ/mol, ΔE -91 ± 1 kJ/mol
→ COC(C)CO: activation energy 258 ± 8 kJ/mol, ΔE -110 ± 1 kJ/mol
→ COCCOC: activation energy 263 ± 1 kJ/mol, ΔE -45 ± 1 kJ/mol
→ CCC(O)OC: activation energy 347 ± 1 kJ/mol, ΔE -139 ± 1 kJ/mol

From C=COC.C[Si](C)(C)CO
→ COCCOC[Si](C)(C)C: activation energy 257 ± 3 kJ/mol, ΔE -49 ± 3 kJ/mol
→ COC(O)CC[Si](C)(C)C: activation energy 327 ± 3 kJ/mol, ΔE -146 ± 3 kJ/mol

From C=COC.CC(C)CO
→ COC(C)OCC(C)C: activation energy 187 ± 2 kJ/mol, ΔE -91 ± 2 kJ/mol
→ COC(C)C(C)(C)CO: activation energy 391 ± 2 kJ/mol, ΔE -94 ± 2 kJ/mol
→ C=CC(C)(C)CO.CO: activation energy 416 ± 2 kJ/mol, ΔE -16 ± 2 kJ/mol

From C=COC.OCOC(F)(F)F
→ COCCOCOC(F)(F)F: activation energy 266 ± 3 kJ/mol, ΔE -39 ± 3 kJ/mol
→ CO[C@@H](C)[C@H](O)OC(F)(F)F: activation energy 337 ± 3 kJ/mol, ΔE -110 ± 3 kJ/mol
→ CO[C@@H](C)[C@@H](O)OC(F)(F)F: activation energy 338 ± 3 kJ/mol, ΔE -109 ± 3 kJ/mol
→ COC(COCO)C(F)(F)F: activation energy 403 ± 9 kJ/mol, ΔE -46 ± 3 kJ/mol

From CN.OCCF
→ CNCCO.F: activation energy 235 ± 2 kJ/mol, ΔE -30 ± 2 kJ/mol

From CN.O=C(O)CCO
→ CNC(O)(O)CCO: activation energy 159 ± 2 kJ/mol, ΔE 3 ± 2 kJ/mol
→ CNC(=O)CCO.O: activation energy 173 ± 2 kJ/mol, ΔE -27 ± 2 kJ/mol